Lowest calculated barriers found (gas phase, electronic energies; reactants and products apart; machine-learned potential, ±0.6 kcal/mol)

reactant: BC.COC(=O)OCF
product: CBOC.O=COCF
barrier: 16.6 kcal/mol
reaction energy: -33.9 kcal/mol

reactant: BC.COC(=O)OCF
product: CBOCF.COC=O
barrier: 20.0 kcal/mol
reaction energy: -36.8 kcal/mol

reactant: BC.COC(=O)OCF
product: BOC(C)(OC)OCF
barrier: 23.9 kcal/mol
reaction energy: -26.7 kcal/mol

reactant: BC.COC(=O)OCF
product: C.C/[O+]=C1\O[BH2-]C(F)O1
barrier: 32.6 kcal/mol
reaction energy: -19.7 kcal/mol

reactant: BC.COC(=O)OCF
product: CBF.COC(=O)OC
barrier: 40.5 kcal/mol
reaction energy: -52.3 kcal/mol

reactant: BC.COC(=O)OCF
product: C.CBOC(=O)OCF
barrier: 51.9 kcal/mol
reaction energy: -50.4 kcal/mol

reactant: BC.COC(=O)OCF
product: CBOC(=O)OC.CF
barrier: 53.5 kcal/mol
reaction energy: -41.4 kcal/mol

* * *

reactant: BC.COC(=O)OCC#N
product: C[BH2-][N+]#CCOC(=O)OC
barrier: -4.4 kcal/mol
reaction energy: -14.5 kcal/mol

reactant: BC.COC(=O)OCC#N
product: CBOC.N#CCOC=O
barrier: 17.6 kcal/mol
reaction energy: -34.4 kcal/mol

reactant: BC.COC(=O)OCC#N
product: C/[O+]=C1/OCC(=N)[BH-](C)O1
barrier: 22.9 kcal/mol
reaction energy: -30.2 kcal/mol

reactant: BC.COC(=O)OCC#N
product: CBOC(=O)OC.CC#N
barrier: 50.8 kcal/mol
reaction energy: -54.8 kcal/mol